Computed reactions, easiest found (electronic energies, gas phase; products apart)

# C=COC(C#N)(C=N)C(=C)C
1. C/C(CCC=O)=C(\C#N)C=N; reaction energy -128 ± 3 kJ/mol   barrier 93 ± 3 kJ/mol
2. C=C(C)/C(C#N)=C/NCC=O; reaction energy -119 ± 3 kJ/mol   barrier 114 ± 3 kJ/mol
3. C=C(C)C(=C=NCC=O)C=N; reaction energy 1 ± 3 kJ/mol   barrier 134 ± 3 kJ/mol
4. C=C(C)/C(C#N)=C\N.C=C=O; reaction energy -46 ± 3 kJ/mol   barrier 205 ± 3 kJ/mol
5. C=COC1(C#N)CNCC1=C; reaction energy -41 ± 3 kJ/mol   barrier 290 ± 9 kJ/mol
6. C#CC.C=COC(=C=N)C=N; reaction energy 244 ± 3 kJ/mol   barrier 332 ± 3 kJ/mol